[1,5] shift of a group, calculated reaction energy and barrier (gas phase, electronic energies; closed-shell steps only; from a machine-learned potential)

(reaction energy, barrier; eV)
- O=C(CO)C(=S)C1=C2CC21 → OCC1=C([S-])C2=CCC2=[O+]1: -0.11 ± 0.09, 1.13 ± 0.09
- FC1=CC=N[Si]2(CN2)CP1F → FP1C[Si]2=NC=CC1(F)CN2: 0.12 ± 0.03, 1.29 ± 0.03
- C=C1N=C=CC1CC → C#C/N=C1/CC1CC: -0.33 ± 0.09, 1.61 ± 0.09
- CC1=CN(C)BC1=S → C/N=C/C(C)=C1\BS1: 1.35 ± 0.03, 2.15 ± 0.02
- C[C@@H](P)C1=NC=N[C@H]1Br → CC(P)c1cn(Br)cn1: 0.49 ± 0.03, 2.17 ± 0.09
- C=C1N=COCCC1C → CC1CCC/C1=N\C=O: -0.77 ± 0.03, 2.80 ± 0.03